Calculated relative energies of isomers, kJ/mol (gas phase, electronic energies; best shapes found)

| isomer | energy |
|---|---|
| CCC(=N)C(C)=O | 0 |
| CC1OCCC1=N | 27 ± 2 |
| CCOCCC#N | 34 ± 2 |
| C=CC(=N)C(C)O | 53 ± 2 |
| C=CC(=N)CCO | 80 ± 2 |

| isomer | energy |
|---|---|
| CC1CNN1C(N)=S | 0 |
| C=CCN/N=C(\N)S | 28 ± 2 |
| CC1CNN1C(=N)S | 57 ± 2 |
| CC1CN[NH+]1C(=N)[S-] | 71 ± 2 |

| isomer | energy |
|---|---|
| CC/C=C(\C)C=O | 0 |
| CC/C=C(/C)C=O | 10 ± 1 |
| CCC1OC=C1C | 110 ± 1 |

| isomer | energy |
|---|---|
| C=C=C1CP=CB(C)C1 | 0 |
| C#CC1=CPCB(C)C1 | 12 ± 3 |
| C#CC1(C)CB(C)C=P1 | 15 ± 3 |
| C#CC12CB(C)CP1C2 | 15 ± 3 |
| C#C[C@]12C[C@H]1B(C)CP2 | 49 ± 3 |